Calculated reaction path (gas phase, electronic energies; from a machine-learned potential, ±3 kJ/mol)

CSC(=S)OC1=CCN1 → C=CC(=N)OC(=S)SC (ring opening)

Reactant (Å):
C 3.13 -0.09 -0.05
S 2.53 0.23 -1.72
C 0.80 0.23 -1.54
S -0.17 0.46 -2.83
O 0.43 0.02 -0.26
C -0.88 -0.02 0.11
C -2.12 0.05 -0.38
C -2.62 -0.14 1.04
N -1.18 -0.30 1.46
H 2.74 -1.03 0.32
H 2.85 0.73 0.62
H 4.21 -0.14 -0.14
H -2.58 0.07 -1.35
H -3.09 0.73 1.49
H -3.19 -1.04 1.24
H -0.86 0.41 2.12

Transition state (Å), 122 kJ/mol above it:
C 3.12 0.02 -0.06
S 2.45 0.50 -1.66
C 0.73 0.34 -1.45
S -0.28 0.69 -2.67
O 0.42 -0.11 -0.21
C -0.87 -0.25 0.24
C -2.10 -0.29 -0.35
C -2.88 -0.04 0.81
N -1.04 -0.37 1.57
H 2.85 -1.00 0.18
H 2.79 0.70 0.72
H 4.20 0.09 -0.17
H -2.42 -0.67 -1.31
H -2.82 0.92 1.30
H -3.78 -0.61 1.05
H -0.39 0.23 2.11

Product (Å), at -95 kJ/mol:
C 3.01 -0.52 -0.45
S 2.26 0.55 -1.68
C 0.67 0.85 -1.04
S -0.40 1.78 -1.84
O 0.48 0.27 0.16
C -0.82 0.35 0.72
C -1.81 -0.49 0.04
C -3.06 -0.61 0.50
N -1.02 1.01 1.77
H 2.44 -1.44 -0.34
H 3.08 -0.02 0.51
H 4.00 -0.75 -0.82
H -1.48 -1.03 -0.83
H -3.38 -0.06 1.37
H -3.77 -1.25 -0.01
H -0.19 1.51 2.05

Bond lengths, start to saddle to product (Å; atoms in order): C8–N9 1.51, 2.03, 2.90